Lowest calculated barriers found (gas phase, electronic energies; reactants and products apart; from a machine-learned potential)

{"reactant": "C/N=C(/CN)CC=N", "reactions_kcal_mol": [{"product": "C=N[C@@]1(CN)C[C@H]1N", "barrier": 44.4, "reaction_energy": 15.1, "error": 0.6}, {"product": "C#N.C=C(CN)NC", "barrier": 44.4, "reaction_energy": 8.5, "error": 0.6, "type": "loss of hydrogen cyanide"}, {"product": "C/N=C1/CNC(N)C1", "barrier": 61.5, "reaction_energy": -10.3, "error": 0.6}, {"product": "CN/C(=C/N)CC=N", "barrier": 63.1, "reaction_energy": 1.1, "error": 0.6, "type": "[1,3] hydrogen shift"}]}


{"reactant": "C/N=C(OC)/C(=C\\N)SNC", "reactions_kcal_mol": [{"product": "CNS/C(C=N)=C(/NC)OC", "barrier": 8.4, "reaction_energy": 2.6, "error": 0.8, "type": "[1,5] hydrogen shift"}, {"product": "CN=C=C(C=N)SNC.CO", "barrier": 39.2, "reaction_energy": 29.6, "error": 0.8, "type": "loss of methanol"}, {"product": "C/N=C(\\OC)C(=S)CN.C=N", "barrier": 45.9, "reaction_energy": 22.3, "error": 0.8}, {"product": "C=O.CN=C=C(CN)SNC", "barrier": 62.2, "reaction_energy": 35.2, "error": 0.8, "type": "loss of formaldehyde"}, {"product": "C.C=NC(=O)/C(=C\\N)SNC", "barrier": 65.4, "reaction_energy": -4.6, "error": 0.8, "type": "loss of methane"}]}


{"reactant": "CSCOC(=O)N=O.N=O", "reactions_kcal_mol": [{"product": "CSCO/C(O)=N/ON=O", "barrier": 15.7, "reaction_energy": -30.0, "error": 0.7, "type": "addition"}]}


{"reactant": "CC1=C(Cl)CNC1(C)N=S", "reactions_kcal_mol": [{"product": "C[C@@]12C(Cl)=CN[C@]1(C)N2S", "barrier": 23.3, "reaction_energy": -1.4, "error": 2.1}, {"product": "CC1=C(Cl)C=[NH+]C1(C)N[S-]", "barrier": 41.9, "reaction_energy": 7.1, "error": 2.1, "type": "[1,4] hydrogen shift"}, {"product": "C=C1NCC(Cl)=C1C.N=S", "barrier": 46.2, "reaction_energy": 21.1, "error": 2.1}]}


{"reactant": "NN1C(=O)OC1F", "reactions_kcal_mol": [{"product": "N/N=C\\F.O=C=O", "barrier": 34.8, "reaction_energy": -15.1, "error": 0.5, "type": "retro-[2+2] cycloaddition"}, {"product": "NN=C=O.O=CF", "barrier": 38.1, "reaction_energy": 10.6, "error": 0.5, "type": "retro-[2+2] cycloaddition"}, {"product": "N/N=C/F.O=C=O", "barrier": 38.6, "reaction_energy": -10.6, "error": 0.5, "type": "retro-[2+2] cycloaddition"}, {"product": "NN(C=O)C(=O)F", "barrier": 59.0, "reaction_energy": -16.8, "error": 0.5}]}


{"reactant": "CC=C1COC1.NSC1=CC1=O", "reactions_kcal_mol": [{"product": "C=CC1([C@@H]2C(=O)[C@H]2SN)COC1", "barrier": 29.3, "reaction_energy": -22.2, "error": 0.8, "type": "addition"}, {"product": "CCC1(NSC2=CC2=O)COC1", "barrier": 57.6, "reaction_energy": -21.6, "error": 0.8, "type": "addition"}]}


{"reactant": "C#C[C@@H]1C(C)=C(C)C[C@H]1C", "reactions_kcal_mol": [{"product": "C=C1[C@H]2[C@H](C)C=C(C)[C@@]12C", "barrier": 54.7, "reaction_energy": 4.6, "error": 0.4}, {"product": "C=C=CC(C)CC(C)=C=C", "barrier": 63.2, "reaction_energy": 32.6, "error": 0.4}]}


{"reactant": "CC(=C=C[SiH3])[C@@H](O)[C@H](C)P", "reactions_kcal_mol": [{"product": "CC#CC[SiH3].CC(P)C=O", "barrier": 45.1, "reaction_energy": 14.7, "error": 0.7}, {"product": "C[C@H](P)[C@@H]1O[C@@]1(C)/C=C\\[SiH3]", "barrier": 72.4, "reaction_energy": -0.9, "error": 0.7}, {"product": "CC(P)C=O.CC=C=C[SiH3]", "barrier": 81.3, "reaction_energy": 14.9, "error": 0.7}, {"product": "CC(=C=C[SiH3])C=O.CCP", "barrier": 88.7, "reaction_energy": 10.3, "error": 0.7}]}